Isomers, calculated energies in kcal/mol (gas phase, no zero-point energy; best shapes found; from a machine-learned potential, ±0.6 kcal/mol)

CC[SiH2]/N=C(\N)C(O)[SiH3] < CC[SiH2]N/C(N)=C(/O)[SiH3] < CC[SiH2]N[C@@]1(N)O[C@@H]1[SiH3]
0.0, 6.7, 20.2